[1,5] shift of a group, calculated barrier and reaction energy (gas phase, electronic energies; closed-shell steps only)

barrier, reaction energy in kcal/mol
C=C1N=C(F)N(C)C1=S>>C/N=C(F)/N=C1/CC1=S  79.0 ± 0.6  66.9 ± 0.6
C=C(/C=C\O)/C(C)=C1\CN1>>CC1=C(/C=C\O)CCC1=N  33.6 ± 0.7  -53.0 ± 0.7
C=C(F)/C(C#N)=C1\CC1(C)Br>>C/C(Br)=C1\CCC(F)=C1C#N  40.6 ± 2.1  -34.2 ± 0.8
C#CC1=C(F)C(=S)C1>>FC(=C=S)C1=C=CC1  94.0 ± 2.3  66.6 ± 2.1
C#C/C=N\C(=C)F>>C=C=NC=C=CF  65.2 ± 0.6  13.0 ± 0.5
C=C/C(F)=C(/C)CC>>C=C(C)/C(F)=C\CC  73.6 ± 0.6  2.5 ± 0.6
C=C1SCCN1CSC#N>>N#CCC1=[N+](C[S-])CCS1  36.1 ± 0.7  14.7 ± 0.7
C#CC1=CC(C#N)O1>>N#CC=C=C1C=CO1  83.7 ± 0.7  1.5 ± 0.6
O=C=N/N=C1\CC1F>>O=C1C/C(=C/F)N=N1  36.5 ± 0.6  -26.7 ± 0.6
CCC/N=C\C=N\CC>>C=N/C=C\N(CC)CC  77.6 ± 0.8  6.7 ± 0.6